Substituent effects on [R]C1=CC(=O)NC1=O with hydroxylamine (addition), computed (electronic energies, gas phase; relative to separate molecules; lowest routes found; from a machine-learned potential, ±3 kJ/mol)

R = acetyl: CC(=O)C1=CC(=O)NC1=O.NO → CC(=O)C1=CC(=O)NC1(O)ON

barrier, reaction energy (kJ/mol)
oxiranyl: 157, -10
ethynyl: 158, -10
amino: 160, 0
chloro: 160, -14
acetyl: 166, -24